Loss of hydrogen: 12 computed examples (gas phase, no zero-point energy; products apart; closed-shell steps only)

(barrier, reaction energy; kJ/mol)
[BH3-][OH+]CC>>BOCC.[H][H]  110 ± 1  -55 ± 1
CCC(C)([SiH2]O)SNS>>CC[C@]1(C)SNS[Si@@H]1O.[H][H]  203 ± 3  -24 ± 3
C/N=C(\N)CCl>>C=NC(=N)CCl.[H][H]  270 ± 2  168 ± 2
CC=C=NC(O)[SiH3]>>CC=C=NC1O[SiH2]1.[H][H]  282 ± 2  94 ± 2
NC1=CNCC1F>>NC1=C(F)CN=C1.[H][H]  289 ± 2  115 ± 2
CC1=C(O)C1F>>C=C1C(=O)C1F.[H][H]  291 ± 2  172 ± 2
[BH3-][OH+]CC>>CC1[BH2-][OH+]1.[H][H]  333 ± 1  91 ± 1
C=CNPC>>C=C/N=P/C.[H][H]  362 ± 2  147 ± 2
C/N=C(\N)CCl>>C=N/C(N)=C/Cl.[H][H]  367 ± 2  177 ± 2
N#CC#CCCO>>N#CC#CCC=O.[H][H]  398 ± 2  116 ± 2
CPCCC(C)(C)C>>CP1CCC(C)(C)C1.[H][H]  404 ± 9  54 ± 2
CCNCC>>C/C=N/CC.[H][H]  439 ± 1  111 ± 1